Calculated reactions (gas phase, electronic energies; ±0.8 kcal/mol)

Reactions of C=C(C)CC(=O)SCO
- C=C(C)CC(O)=S.C=O: activation energy 24.9 kcal/mol  (loss of formaldehyde)
- C=C(C)CC(=O)S.C=O: activation energy 54.4 kcal/mol  (loss of formaldehyde)
- C=C(C)CC(=O)O.C=S: activation energy 54.8 kcal/mol
- CC1(C)CC(=O)SC1O: activation energy 88.1 kcal/mol
Reactions of C=C(C)CC(=O)SCC(=O)O
- C=C(C)CC1(O)OC(=O)CS1: activation energy 49.4 kcal/mol
- C=C(C)CC(=O)OC(=O)CS: activation energy 51.0 kcal/mol
- CC1(C)CC(=O)SC=C(O)O1: activation energy 53.1 kcal/mol
- C=C(C)C=C=O.O=C(O)CS: activation energy 63.3 kcal/mol
- C=C1CC(O)(SCC(=O)O)C1: activation energy 69.5 kcal/mol
- C=C(C)/C=C(\O)SCC(=O)O: activation energy 72.0 kcal/mol  ([1,3] hydrogen shift)
- C=C(C)CC(=O)SC=C=O.O: activation energy 75.5 kcal/mol  (loss of water)
Reactions of CC1=C(C)C(C)(F)CC1
- CC1=CCC(C)=C1C.F: activation energy 50.2 kcal/mol  (loss of hydrogen fluoride)
- C=C(F)/C(C)=C(/C)CC: activation energy 114.7 kcal/mol